Calculated reaction energies (gas phase, no zero-point energy; ±0.5 kcal/mol)

Reactant: C1=CC2=C(CS2)O1
Product: C=C1OC=CC1=S
Reaction energy: -20.5 kcal/mol

Reactant: C1=CC2=C(CS2)O1
Product: C1=C2OCC=C2S1
Reaction energy: +14.4 kcal/mol